Computed reactions, easiest found (gas phase, electronic energies; reactants and products apart; closed-shell steps only; from a machine-learned potential)

C=NSN.CC(Cl)=C(N)N
→ CC(Cl)(CNSN)C(=N)N: ΔE = -31.0 ± 0.7 kcal/mol   activation energy 16.7 ± 0.7 kcal/mol
C=C1[C@@H]2[C@H](S)[C@@H]2[C@@H]1O
→ CC1=C[C@H](C=S)[C@@H]1O: ΔE = -8.4 ± 0.6 kcal/mol   activation energy 25.7 ± 0.6 kcal/mol
→ C=C1C[C@H](C=S)[C@@H]1O: ΔE = -7.7 ± 0.6 kcal/mol   activation energy 55.7 ± 0.6 kcal/mol
→ C=C(C=O)[C@H]1C[C@H]1S: ΔE = -14.0 ± 0.6 kcal/mol   activation energy 77.3 ± 0.6 kcal/mol
C#CC(=O)C(C)CCl
→ C=C=C=O.C=CCCl: ΔE = +31.1 ± 0.6 kcal/mol   activation energy 55.1 ± 0.6 kcal/mol
→ C/C=C/Cl.C=C=C=O: ΔE = +29.4 ± 0.6 kcal/mol   activation energy 55.2 ± 0.6 kcal/mol
→ C/C=C\Cl.C=C=C=O: ΔE = +28.8 ± 0.6 kcal/mol   activation energy 55.7 ± 0.6 kcal/mol
→ C#CC(=O)C(=C)C.Cl: ΔE = +13.9 ± 0.6 kcal/mol   activation energy 59.7 ± 0.6 kcal/mol
→ C=C1C(=O)[C@@H](C)[C@@H]1Cl: ΔE = -14.1 ± 0.6 kcal/mol   activation energy 63.4 ± 2.1 kcal/mol
→ C#C/C(O)=C(/C)CCl: ΔE = +4.6 ± 0.6 kcal/mol   activation energy 71.5 ± 0.6 kcal/mol
→ C#CC(=O)C(Cl)CC: ΔE = +1.7 ± 0.6 kcal/mol   activation energy 77.9 ± 0.6 kcal/mol
C=NC1=C=NNC1=N
→ C=[N+]=C(C#N)C(=N)[NH-]: ΔE = -14.8 ± 2.1 kcal/mol   activation energy 18.3 ± 2.1 kcal/mol
→ C=NC(=C=N[NH-])C#[NH+]: ΔE = -1.5 ± 2.1 kcal/mol   activation energy 29.3 ± 2.1 kcal/mol
→ C=NC1=C=NN=C1N: ΔE = +7.5 ± 2.1 kcal/mol   activation energy 53.2 ± 2.1 kcal/mol
CN1SC(Br)=C=NC1O
→ C/N=C/O.N#CC(=S)Br: ΔE = -26.9 ± 0.7 kcal/mol   activation energy 1.6 ± 0.6 kcal/mol
→ C/N=C\O.N#CC(=S)Br: ΔE = -23.3 ± 0.7 kcal/mol   activation energy 3.7 ± 0.6 kcal/mol
→ CN=S.O/C=N/C#CBr: ΔE = +34.0 ± 2.1 kcal/mol   activation energy 34.5 ± 0.7 kcal/mol
[N-]=[N+]=C[C@@H]1CCC[C@@H]1CN
→ N#N.[CH-]1[NH2+]C[C@H]2CCC[C@@H]12: ΔE = -0.1 ± 0.7 kcal/mol   activation energy 32.6 ± 0.7 kcal/mol
→ C=C1CCCC1CN.N#N: ΔE = -49.1 ± 0.7 kcal/mol   activation energy 33.5 ± 0.7 kcal/mol
→ NC[C@H]1CCN2C[C@H]1C=N2: ΔE = -5.1 ± 0.7 kcal/mol   activation energy 85.5 ± 0.9 kcal/mol
COP(=O)(OC)O[C@@H]1CCC[C@@H]1C(F)(F)F
→ COP(=O)(O)OC.FC(F)(F)C1C=CCC1: ΔE = +13.2 ± 1.1 kcal/mol   activation energy 43.4 ± 1.1 kcal/mol
→ COP1(F)(OC)OC2CCCC2C(F)(F)O1: ΔE = +16.1 ± 1.1 kcal/mol   activation energy 84.9 ± 1.1 kcal/mol
C[C@@H]1O[C@H]2CC=N[C@@]12N
→ C[C@H](O)[C@@]1(N)C=CC=N1: ΔE = -9.3 ± 0.6 kcal/mol   activation energy 57.8 ± 0.6 kcal/mol
→ C=C[C@]1(N)N=CC[C@@H]1O: ΔE = -2.2 ± 0.6 kcal/mol   activation energy 62.2 ± 0.6 kcal/mol
→ CC1OC=CCN=C1N: ΔE = -1.8 ± 0.6 kcal/mol   activation energy 64.5 ± 0.6 kcal/mol
→ C/C=C(N)/N=C\CC=O: ΔE = +4.5 ± 0.6 kcal/mol   activation energy 65.1 ± 0.6 kcal/mol
→ CC=O.NC1=CCC=N1: ΔE = +3.8 ± 0.6 kcal/mol   activation energy 69.5 ± 0.7 kcal/mol
→ CC1OCCC=NC1=N: ΔE = -1.9 ± 0.6 kcal/mol   activation energy 83.7 ± 0.6 kcal/mol
→ CCOC1CC=NC1=N: ΔE = -3.1 ± 0.6 kcal/mol   activation energy 91.2 ± 0.6 kcal/mol